Computed reactant, transition state and product (gas phase, no zero-point energy; ±2 kJ/mol)

CC1(O)C=NCN[SiH2]1 → CC1=CN=CN[SiH2]1.O (loss of water)

18
reactant, positions in Å
C 1.919 -0.524 -0.981
C 0.532 -0.101 -0.534
O -0.089 0.734 -1.535
C -0.353 -1.308 -0.272
N -1.524 -1.293 0.228
C -2.054 0.008 0.664
N -1.158 0.782 1.513
Si 0.473 0.978 1.021
H 2.540 0.349 -1.175
H 1.862 -1.115 -1.899
H 2.404 -1.134 -0.218
H -0.275 0.188 -2.307
H 0.047 -2.282 -0.562
H -2.308 0.578 -0.230
H -2.969 -0.186 1.214
H -1.358 0.661 2.490
H 1.409 0.476 2.050
H 0.855 2.359 0.665

18
transition state, 256 kJ/mol above the reactant
C 1.824 -0.463 -1.110
C 0.640 -0.417 -0.203
O -0.567 0.996 -1.197
C -0.264 -1.507 -0.198
N -1.514 -1.370 0.194
C -1.892 -0.149 0.692
N -1.052 0.542 1.640
Si 0.595 0.783 1.217
H 1.992 0.523 -1.543
H 1.706 -1.192 -1.910
H 2.715 -0.725 -0.533
H -0.631 0.475 -2.005
H -0.023 -2.405 -0.760
H -1.573 0.464 -0.399
H -2.941 -0.099 0.964
H -1.569 1.222 2.174
H 1.512 0.347 2.291
H 0.995 2.149 0.821

18
product, -90 kJ/mol relative to the reactant
C 2.550 -1.033 -0.410
C 1.248 -0.394 -0.013
O -3.886 -0.377 -1.346
C 0.122 -0.664 -0.708
N -1.172 -0.179 -0.511
C -1.430 0.643 0.448
N -0.557 1.150 1.365
Si 1.145 0.765 1.405
H 3.293 -0.281 -0.681
H 2.413 -1.696 -1.265
H 2.972 -1.618 0.408
H -4.042 -0.262 -2.283
H 0.180 -1.349 -1.548
H -2.921 -0.447 -1.258
H -2.458 0.976 0.543
H -0.987 1.777 2.024
H 1.515 0.175 2.710
H 1.964 1.988 1.253

Bond lengths, start to saddle to product (Å; atoms in order): C2–O3 1.44, 2.11, 5.30; C6–H14 1.09, 1.29, 2.51; O3–H14 2.58, 1.39, 0.97


CBOC(O)=C=N → CBOC(=O)C=N ([1,3] hydrogen shift)

13
reactant, positions in Å
C 2.342 -0.787 -0.184
B 1.000 0.000 -0.197
O -0.016 -0.430 0.605
C -1.243 0.188 0.638
O -1.661 0.567 1.877
C -1.933 0.452 -0.447
N -2.639 0.540 -1.456
H 2.308 -1.689 0.423
H 2.637 -1.051 -1.202
H 3.139 -0.142 0.196
H 0.809 0.971 -0.867
H -1.858 -0.224 2.387
H -2.542 1.433 -1.939

13
transition state, 161 kJ/mol above the reactant
C 2.420 -0.907 0.079
B 1.294 0.134 0.256
O -0.013 -0.275 -0.027
C -1.074 0.422 0.251
O -1.112 1.239 1.217
C -2.429 0.481 -0.394
N -2.628 -0.356 -1.344
H 2.060 -1.929 -0.016
H 2.973 -0.656 -0.833
H 3.146 -0.842 0.889
H 1.450 1.273 0.552
H -2.172 1.476 0.919
H -3.571 -0.227 -1.713

13
product, -154 kJ/mol relative to the reactant
C 2.360 -0.967 -0.086
B 1.308 0.128 0.238
O -0.023 -0.222 0.207
C -0.991 0.623 0.627
O -0.878 1.374 1.555
C -2.266 0.520 -0.149
N -2.349 -0.219 -1.178
H 1.931 -1.956 -0.218
H 2.900 -0.695 -0.997
H 3.117 -1.005 0.701
H 1.581 1.264 0.467
H -3.065 1.140 0.252
H -3.281 -0.154 -1.583

Changing bonds at start, saddle and product (Å; atoms numbered as listed): O5–H12 0.96, 1.13, 2.56; C6–H12 2.91, 1.67, 1.09